Easiest computed reactions found for C/N=C/C(=O)OC, by partner (gas phase, no zero-point energy; relative to separate molecules; products in contact; closed-shell steps only)

- hydrogen chloride → CNC(Cl)C(=O)OC (barrier 47 ± 2 kJ/mol, reaction energy -73 ± 2 kJ/mol)
- acetic acid → CNC(OC(C)=O)C(=O)OC (barrier 47 ± 3 kJ/mol, reaction energy -55 ± 3 kJ/mol)
- nitrone → COC(=O)C1ON(C)CN1C (barrier 56 ± 3 kJ/mol, reaction energy -94 ± 3 kJ/mol)
- hydrogen fluoride → CN[C@H]1O[C@]1(F)OC (barrier 91 ± 2 kJ/mol, reaction energy +75 ± 2 kJ/mol)
- aniline → COC(=O)[C@H]1N(C)[C@@H]2C=C[C@@]1(N)C=C2 (barrier 144 ± 4 kJ/mol, reaction energy +66 ± 4 kJ/mol)
- ethanol → CCOC(O)(/C=N/C)OC (barrier 166 ± 3 kJ/mol, reaction energy -15 ± 3 kJ/mol)
- hydroxylamine → C/N=C/C(O)(OC)ON (barrier 171 ± 3 kJ/mol, reaction energy -13 ± 3 kJ/mol)
- trimethylamine → C=[N+](C)C.C[N-]/C=C(\O)OC (barrier 256 ± 9 kJ/mol, reaction energy +250 ± 9 kJ/mol)